Lowest calculated barriers found (electronic energies, gas phase; reactants and products apart; closed-shell steps only)

reaction, reaction energy, barrier (kJ/mol)
C=C=CNCO.O=CNC(Cl)Cl -> C=C=CNCOC(O)NC(Cl)Cl | -4 ± 4 | 161 ± 4
C=C=CNCO.O=CNC(Cl)Cl -> C=C(/C=N\CO)OCNC(Cl)Cl | -30 ± 4 | 226 ± 4
C=C1O[C@@]2(Cl)OS[C@@H]1S2 -> C=C(C=S=O)OC(=S)Cl | 12 ± 3 | 110 ± 3
C=C1O[C@@]2(Cl)OS[C@@H]1S2 -> ClC12OSCC(=CS1)O2 | 59 ± 3 | 181 ± 9
C=C1O[C@@]2(Cl)OS[C@@H]1S2 -> C=C([O-])/C=[S+]\OC(=S)Cl | 174 ± 9 | 203 ± 9
C=C1O[C@@]2(Cl)OS[C@@H]1S2 -> Cl[C@]12OS[C@@]3(C[C@H]3S1)O2 | 115 ± 3 | 233 ± 9
C#C/N=C(\C)C(C)C -> C=C=NC(=C)C(C)C | -24 ± 2 | 209 ± 2
C=CC=C=NC.NC/N=C\S -> C=C/C=C(\NC)N(C=S)CN | -161 ± 3 | 78 ± 3
C=CC=C=NC.NC/N=C\S -> CN=C=CCCS/C=N\CN | -80 ± 3 | 228 ± 3
C/C=C\CCCl.CNC(=O)CCl -> CN[C@@](O)(CCl)[C@@H](C)/C=C/CCl | 22 ± 4 | 197 ± 4
C/C=C\CCCl.CNC(=O)CCl -> C=C[C@@H](CCCl)O[C@@H](CCl)NC | 65 ± 4 | 251 ± 4
C/C=C\CCCl.CNC(=O)CCl -> CC(CCCCl)N(C)C(=O)CCl | -72 ± 4 | 273 ± 4
C1=NS1.NC(O)CCO -> N[C@@H](CCO)O[C@@H]1NS1 | -90 ± 3 | 171 ± 3
B[C@@]12CC[C@@H]1C2.C#C[S+]1[BH2-]C1P -> C=C(BC12CCC1C2)[S+]1[BH2-]C1P | -232 ± 4 | 17 ± 4
B[C@@]12CC[C@@H]1C2.C#C[S+]1[BH2-]C1P -> B(C1CPC2[BH2-][S+]12)C12CCC1C2 | -328 ± 4 | 76 ± 4
B[C@@]12CC[C@@H]1C2.C#C[S+]1[BH2-]C1P -> BC12CCC1C2C(=C)[S+]1[BH2-]C1P | -176 ± 4 | 338 ± 9
C=C(NC)C(CC)SO -> C=C(NC)C(=S)CC.O | 2 ± 3 | 234 ± 3
C=C(NC)C(CC)SO -> CCC(SO)/C(C)=N\C | -5 ± 3 | 261 ± 3
C=C(NC)C(CC)SO -> CCC1C(NC)CS1=O | 30 ± 3 | 312 ± 9
C=C(NC)C(CC)SO -> C=C(NC)C(C)CSO | 11 ± 3 | 410 ± 3
CO[C@@]1(C)ONCS[C@@]1(C)F -> C=[NH+]O[C@](C)(OC)[C@](C)(F)[S-] | 179 ± 3 | 190 ± 3
CO[C@@]1(C)ONCS[C@@]1(C)F -> C=NO[C@](C)(OC)[C@](C)(F)S | 40 ± 3 | 208 ± 3
CO[C@@]1(C)ONCS[C@@]1(C)F -> C=C1ONCSC1(C)F.CO | 101 ± 3 | 313 ± 3
CO[C@@]1(C)ONCS[C@@]1(C)F -> CO[C@@](C)(ONC=S)[C@H](C)F | 18 ± 3 | 335 ± 9
CC(C)[CH+]C(C)(C)C -> C[CH+]CCC(C)(C)C | 17 ± 1 | 38 ± 1
CC(C)[CH+]C(C)(C)C -> CCCC(C)[C+](C)C | -32 ± 1 | 44 ± 1
CC(C)(C)[CH+]c1ccc(F)cc1 -> C[C+](C)C(C)c1ccc(F)cc1 | 34 ± 4 | 54 ± 4
CC(C)(C)[CH+]c1ccc(F)cc1 -> CC(C)(C)[C@@H]1C=C[C+](F)[C@@H]2C=C21 | 263 ± 4 | 291 ± 4
CC(C)(C)[CH+]c1ccc(F)cc1 -> CC1(C)CC2=C[CH+]C(F)=CC2C1 | 15 ± 4 | 314 ± 4
CC(C)(C)[CH+]Br -> C[C+](C)C(C)Br | -40 ± 2 | 2 ± 2